Isomers by computed energy, eV (electronic energies, gas phase; best shapes found)

isomer,energy
CCN[SiH2]C=O,0.00
C[C@H]1N[SiH2][C@@H]1O,0.16 ± 0.02
C[C@@H](N)[C@H]1O[SiH2]1,0.31 ± 0.02

---

isomer,energy
CC(=N)C/C=C(/C#N)C=O,0.00
C=C(N)C/C=C(/C#N)C=O,0.04 ± 0.03
C[C@]12C[C@H]1C(=C=O)C(=N)N2,0.20 ± 0.03
C[C@]1(N)C[C@H]1C(=C=O)C#N,0.45 ± 0.03

---

isomer,energy
C/C=C\C#[O+],0.00
C=CCC#[O+],0.43 ± 0.01
C=C[CH+]C=O,1.86 ± 0.01
C1=[O+][C@H]2C[C@@H]12,2.04 ± 0.01
C1=[O+]C12CC2,2.99 ± 0.01

---

isomer,energy
C=CCNC#[O+],0.00
C=C[CH+]C(N)=O,0.34 ± 0.02
C=CC(N)C#[O+],0.42 ± 0.02
C=C[CH+]C(=N)O,0.96 ± 0.02

---

isomer,energy
C/C=C/C(C)=N/C=O,0.00
C/C=C/C1COC=N1,0.18 ± 0.03
C/C=C/C/C=N\C=O,0.37 ± 0.03
CC1=C[C@H]2CO[C@@H]1N2,0.53 ± 0.03
C=C[C@H]1[C@@H]2COCN12,1.22 ± 0.03
C[C@H]1[C@H]2[C@H]3CO[C@@H]1N23,1.33 ± 0.03

---

isomer,energy
C/N=C(\C)CC=O,0.00
C/N=C(/C)CC=O,0.05 ± 0.02
CC1=CCON1C,1.54 ± 0.02